Loss of ethylene, calculated barrier (gas phase, no zero-point energy; closed-shell steps only; ±0.6 kcal/mol)

barrier in kcal/mol
CC=C=C(CC)COC → C=C.CCC#CCOC: 60
CCO/C(CC)=C(/N)F → C=C.CC/C(O)=C(\N)F: 66
CCN1C=CCC1=N → C=C.N=C1CCC=N1: 66
CCN1[SiH2]NCC1=O → C=C.O=C1CN[SiH2]N1: 88
CCC(S)/N=C(\N)C1=NCC1 → C=C.NC(/N=C/S)C1=NCC1: 70
C=C(CC)C(C)(Cl)CC → C=C.CC/C(C)=C(/C)Cl: 60
C/C=C(\C)C(C)(CC)OC → C=C.CC/C(C)=C(\C)OC: 62
CCN(C)C(=O)SN → C/N=C(/O)SN.C=C: 64
CCN(O)CNC → C=C.CNCNO: 73
CCC(C)=C=C(N)C(N)=O → C=C.CC#CC(N)C(N)=O: 64
CCC(=C=C(O)P)OCF → C=C.OC(P)C#COCF: 71
CCSC(OC)OC → C=C.COC(S)OC: 76